[1,5] shift of a group: 6 computed examples (electronic energies, gas phase; closed-shell steps only)

barrier, reaction energy in eV
- C=CC=C=C(O)/C=C\C → C/C=C\C#C/C=C\CO: 2.97 ± 0.02, -0.03 ± 0.02
- N#CC(=C=O)C1(F)NCO1 → C=[NH+]C1(F)OC([O-])=C1C#N: 1.69 ± 0.03, 0.56 ± 0.03
- N/C=N/C(Cl)=C(/S)CF → C=C(S)/C(Cl)=N\C(N)F: 1.80 ± 0.03, 0.28 ± 0.03
- CC1=CCC(N)C=C1Cl → CC1=C(Cl)C=CCC1N: 2.65 ± 0.03, -0.04 ± 0.03
- N=C(C(=S)CN)C1=CC1 → C=C1[CH-][S+]=C(CN)C1=N: 1.53 ± 0.03, -1.14 ± 0.09
- CSCC#[N+]C(C)(C)C → C[C-](C)[N+]#CC[S+](C)C: 3.83 ± 0.09, 1.59 ± 0.03